Isomers, calculated energies in eV (electronic energies, gas phase; best shapes found; machine-learned potential)

isomer,energy
C=C(Cl)N(C)CCl,0.00
CN1CCC1(Cl)Cl,0.14 ± 0.02
CN1C[C@@H](Cl)[C@H]1Cl,0.25 ± 0.02

isomer,energy
C=CCC(C)=O,0.00
CC(=O)C1CC1,0.08 ± 0.01
CC1(C=O)CC1,0.27 ± 0.01
C=C1CCC1O,0.82 ± 0.01
CC1=CCC1O,0.83 ± 0.01
CC1(O)C=CC1,0.85 ± 0.01
C[C@@]12CC[C@@H]1O2,1.24 ± 0.01
CC1CC[C]O1,1.74 ± 0.01